Substituent effects on [R]CC(=O)OC(C)=O with vinyl alcohol (addition), calculated (electronic energies, gas phase; relative to separate molecules; lowest routes found)

R = difluoromethyl: C=CO.CC(=O)OC(=O)CC(F)F → CC(O)(CC=O)OC(=O)CC(F)F

| R | barrier (kcal/mol) | reaction energy (kcal/mol) |
|---|---|---|
| chloromethyl | 17.3 ± 0.8 | -19.6 ± 0.8 |
| fluoro | 17.6 ± 0.8 | -18.7 ± 0.8 |
| propargyl | 17.7 ± 0.5 | -19.7 ± 0.5 |
| silyl | 17.8 ± 0.8 | -19.5 ± 0.8 |
| difluoromethyl | 18.0 ± 0.9 | -19.8 ± 0.9 |
| chloro | 18.4 ± 0.8 | -18.4 ± 0.8 |
| hydroxy | 22.1 ± 0.5 | -19.1 ± 0.4 |
| aminomethyl | 24.3 ± 0.8 | -19.5 ± 0.8 |